Calculated reaction energies (gas phase, no zero-point energy; reactants and products apart; ±0.7 kcal/mol)

CC(O[SiH3])[SH:3].O=[C:1](NP)[Br:2] → CC(O[SiH3])[S:3][C:1](=O)NP.[BrH:2] (exchange): broken C1-Br2, S3-H4; formed C1-S3, Br2-H4; energy change -4 kcal/mol

CC(S)O[SiH3:3].PN[C:2](Br)=[O:1] → C[C@@H](S)O[SiH2:3][O:1][C@H:2](Br)NP (addition): broken Si3-H4; formed O1-Si3, C2-H4; energy change -29 kcal/mol

C[CH:1]([SH:2])[O:3][SiH3].O=C(Br)NP → C[CH:1]=[S:2].O=C(Br)NP.[SiH3][OH:3] (fragmentation): broken C1-O3, S2-H4; formed O3-H4; energy change 14 kcal/mol

CC(S)O[SiH3:2].O=C(Br)[NH:1]P → CC(S)O[SiH2:2][N:1](P)C(=O)Br.[H:3][H:4] (exchange): broken N1-H3, Si2-H4; formed N1-Si2, H3-H4; energy change -10 kcal/mol


CCC(C)/[CH:2]=C/N=[CH2:1] → CC[C@@H](C)[C@H:2]1C=N[CH2:1]1 (ring closure (ring of 4)): formed C1-C2; energy change 7 kcal/mol

C=N/[CH:1]=C/[CH:2](C)[CH2:3][CH3:4] → C=N[CH2:1]/C=[CH:2]\C.[CH2:3]=[CH2:4] (loss of ethylene): broken C2-C3, C4-H5; formed C1-H5; energy change 32 kcal/mol

CCC(/[CH:2]=C/N=[CH2:1])[CH3:3] → CC[C@@H]1[C@H:2](/C=N/[CH3:1])[CH2:3]1 (rearrangement): broken C3-H4; formed C1-H4, C2-C3; energy change 6 kcal/mol


N[SiH2]C(P)C(=C=[NH:2])SC=[CH2:1] → N[SiH2]C(P)[C-](C#[N:2])/[S+]=C\[CH3:1] ([1,6] hydrogen shift): broken N2-H3; formed C1-H3; energy change 2 kcal/mol

C=CS[C:1](C(P)[SiH2][NH2:3])=[C:2]=N → C=CS[C@@H:1]1[C@H](P)[SiH2][NH:3][C:2]1=N (rearrangement): broken N3-H4; formed C1-H4, C2-N3; energy change -27 kcal/mol